Computed barriers and reaction energies (gas phase, no zero-point energy; products apart; closed-shell steps only)

CC[C@:1]1(N=[C:2]=N)C[C@H](Cl)[O:3]1>>CC[C:1]1=N[C:2](=N)[O:3]C(Cl)C1
broken C1-O3; formed C2-O3
ΔE = -20.6 ± 0.7 kcal/mol, Ea = 40.8 ± 0.7 kcal/mol

CC[C@:1]1(N=C=[NH:2])C[C@H](Cl)[O:3]1>>CC/[C:1](CC(Cl)[OH:3])=N/C#[N:2]
broken C1-O3, N2-H4; formed O3-H4
ΔE = -14.2 ± 0.7 kcal/mol, Ea = 43.4 ± 0.7 kcal/mol

CC[C@:1]1(N=C=[NH:2])C[C@H](Cl)[O:3]1>>CC/[C:1](CC(Cl)[OH:3])=N\C#[N:2]
broken C1-O3, N2-H4; formed O3-H4
ΔE = -13.5 ± 0.7 kcal/mol, Ea = 44.1 ± 0.7 kcal/mol

CC[C@:1]1(N=C=N)[CH2:2][C@H:3](Cl)[O:4]1>>CC[C:1](N=C=N)=[CH2:2].Cl[CH:3]=[O:4]
broken C1-O4, C2-C3
ΔE = 8.2 ± 0.7 kcal/mol, Ea = 45.1 ± 0.7 kcal/mol

CC[C@@:1]1([N:2]=C=[NH:3])O[C@@H](Cl)[CH2:4]1>>C(#[N:2])[NH2:3].CC[C:1]1=[CH:4]C(Cl)O1
broken C1-N2, C4-H5; formed N3-H5
ΔE = 26.7 ± 0.7 kcal/mol, Ea = 51.1 ± 0.7 kcal/mol

CC[C@:1]1(N=C=N)[CH2:2][C@H:3](Cl)[O:4]1>>CC[C:1](N=C=N)=[O:4].Cl[CH:3]=[CH2:2]
broken C1-C2, C3-O4
ΔE = 4.8 ± 0.7 kcal/mol, Ea = 66.1 ± 0.7 kcal/mol

C=C[C@:1]12C=N[C@@H](F)[N:2]1N2>>C=C[C-:1]1C=NC(F)[N:2]=[NH+]1
broken C1-N2
ΔE = -15.8 ± 0.7 kcal/mol, Ea = 34.5 ± 2.1 kcal/mol

C=C[C@:1]12C=N[C@@H](F)N1[NH:2]2>>C=C[C-:1]1C=NC(F)[N+]1=[NH:2]
broken C1-N2
ΔE = -7.5 ± 0.7 kcal/mol, Ea = 38.4 ± 2.2 kcal/mol

C=C[C@]12[CH:1]=N[C@@H:2](F)[N:3]1[NH:4]2>>C=CC1([CH2:1]/N=[CH:2]/F)[N:3]=[N:4]1
broken C2-N3, N4-H5; formed C1-H5
ΔE = 2.8 ± 0.6 kcal/mol, Ea = 64.8 ± 0.7 kcal/mol

C=C[C@:1]12C=[N:2][C@@H:3](F)[N:4]1N2>>C=C[C:1]1=C[NH:2][C:3](F)=[N:4]N1
broken C1-N4, C3-H5; formed N2-H5
ΔE = -19.7 ± 0.6 kcal/mol, Ea = 70.2 ± 0.6 kcal/mol

C=C[C@@]12N([C@H](F)[N:2]=[CH:1]1)[NH:3]2>>C=C[C@@]12N3[C@H](F)[NH:2][C@@H:1]1[N:3]32
broken N3-H4; formed C1-N3, N2-H4
ΔE = 13.4 ± 0.6 kcal/mol, Ea = 78.9 ± 0.7 kcal/mol

C=C[C@:1]12C=[N:2][C@@H](F)[N:3]1[NH:4]2>>C=C[C:1]1=C[NH:2]C(F)[N:3]=[N:4]1
broken C1-N3, N4-H5; formed N2-H5
ΔE = -20.0 ± 0.6 kcal/mol, Ea = 82.6 ± 2.1 kcal/mol

C=C(C(C)C)[CH:1]([CH3:2])[CH2:3]C>>C=C(C(C)C)[CH:1]=[CH2:2].C[CH3:3]
broken C1-C3, C2-H4; formed C3-H4
ΔE = 20.1 ± 0.4 kcal/mol, Ea = 81.5 ± 2.0 kcal/mol

CC(C)=[C:3]([CH2:2]C#[CH:1])[OH:4]>>C(=[CH2:1])=[CH2:2].CC(C)=[C:3]=[O:4]
broken C2-C3, O4-H5; formed C1-H5
ΔE = 18.3 ± 0.3 kcal/mol, Ea = 51.4 ± 0.4 kcal/mol

C[C:4](C)=C(O)[CH2:3][C:2]#[CH:1]>>C[C:4]1(C)C(O)=[CH:3][CH:2]=[CH:1]1
broken C3-H5; formed C1-C4, C2-H5
ΔE = -32.8 ± 0.3 kcal/mol, Ea = 74.4 ± 0.3 kcal/mol

C=NNB(C(N(C)N)=[C:2]=S)[OH:1]>>C=NNB(/C(=[N+](\C)N)[CH:2]=S)[O-:1]
broken O1-H3; formed C2-H3
ΔE = 22.2 ± 0.8 kcal/mol, Ea = 43.0 ± 2.2 kcal/mol

CN(N)C(=C=S)B(O)[NH:3][N:2]=[CH2:1]>>CN(N)C(=C=S)B(O)[NH2:3].[CH:1]#[N:2]
broken C1-H4, N2-N3; formed N3-H4
ΔE = -14.3 ± 0.8 kcal/mol, Ea = 76.9 ± 0.8 kcal/mol

FCCC1[CH:2]2[BH2-:1][S+:3]12>>FCCC1[CH2:2][BH:1][S:3]1
broken B1-H4, C2-S3; formed C2-H4
ΔE = -22.9 ± 0.5 kcal/mol, Ea = 42.7 ± 0.5 kcal/mol

FC[CH2:3][CH:2]1C2[BH2-][S+:1]21>>FC/[CH:3]=[CH:2]/C1[BH2-][SH+:1]1
broken S1-C2, C3-H4; formed S1-H4
ΔE = 6.5 ± 0.5 kcal/mol, Ea = 60.3 ± 0.5 kcal/mol

[BH2-]1C2C([CH2:1][CH2:2][F:3])[S+]12>>[BH2-]1C2C([CH:1]=[CH2:2])[S+]12.[FH:3]
broken C1-H4, C2-F3; formed F3-H4
ΔE = 11.5 ± 0.5 kcal/mol, Ea = 62.4 ± 0.5 kcal/mol

C=CCCC(/C=N\[CH2:2]CC)=[S:1]>>C=CCC/C(=C/N=[CH:2]/CC)[SH:1]
broken C2-H3; formed S1-H3
ΔE = -9.1 ± 0.8 kcal/mol, Ea = 25.4 ± 0.8 kcal/mol

CCC/N=C\C([CH2:3][CH2:2]C=[CH2:1])=[S:4]>>CCC/N=C\C(=[CH2:3])[S:4][CH2:1]C=[CH2:2]
broken C2-C3; formed C1-S4
ΔE = 2.7 ± 0.8 kcal/mol, Ea = 27.4 ± 0.8 kcal/mol

C=CCCC(=S)/[CH:1]=N\[CH2:2][CH2:3][CH3:4]>>C=CCCC(=S)[CH2:1]N=[CH2:2].[CH2:3]=[CH2:4]
broken C2-C3, C4-H5; formed C1-H5
ΔE = 26.7 ± 0.8 kcal/mol, Ea = 57.5 ± 0.8 kcal/mol

O=[C:1](/C(CP)=N\[OH:3])[F:2]>>O=[C:1]=C(CP)N=[O:3].[FH:2]
broken C1-F2, O3-H4; formed F2-H4
ΔE = 35.6 ± 0.6 kcal/mol, Ea = 35.4 ± 0.6 kcal/mol

O=[C:1](/C(C[PH2:3])=N\O)[F:2]>>O=[CH:1]/C(C[PH:3][F:2])=N\O
broken C1-F2, P3-H4; formed C1-H4, F2-P3
ΔE = -9.8 ± 0.6 kcal/mol, Ea = 66.3 ± 0.6 kcal/mol

O/N=C(/C[PH2:3])[C:2](F)=[O:1]>>O/N=C1/C[PH:3][O:1][CH:2]1F
broken P3-H4; formed O1-P3, C2-H4
ΔE = -9.2 ± 0.6 kcal/mol, Ea = 72.3 ± 0.7 kcal/mol